Calculated reactions (gas phase, electronic energies; closed-shell steps only)

CC1=[N:1]C(CCl)[CH2:2][O:3]1 → CC([N:1]1C(CCl)[CH2:2]1)=[O:3] ([1,3] shift of a group): broken C2–O3; formed N1–C2; barrier 268 ± 2 kJ/mol

CC1=N[CH:1](CCl)[CH2:2][O:3]1 → CC(/N=[C:1](/CCl)[CH3:2])=[O:3] (rearrangement): broken C1–H4, C2–O3; formed C2–H4; barrier 286 ± 2 kJ/mol

CC1=N[CH:1]([CH2:2][Cl:3])[CH2:4]O1 → CC1=N[CH:1]([Cl:3])[CH2:2][CH2:4]O1 (rearrangement): broken C1–C4, C2–Cl3; formed C1–Cl3, C2–C4; barrier 314 ± 2 kJ/mol

ClCC1COC([CH3:1])=[N:2]1 → ClCC1COC(=[CH2:1])[NH:2]1 ([1,3] hydrogen shift): broken C1–H3; formed N2–H3; barrier 323 ± 2 kJ/mol

CC1=N[CH:1]([CH2:2]Cl)[CH2:3][O:4]1 → CC(/N=[CH:1]\[CH2:3][CH2:2]Cl)=[O:4] (rearrangement): broken C1–C2, C3–O4; formed C2–C3; barrier 329 ± 3 kJ/mol

C1C[NH:4][S:3][O:2]C(=[CH2:1])S1 → C(C[N:4]=[S:3])SC([CH3:1])=[O:2] (rearrangement): broken O2–S3, N4–H5; formed C1–H5; barrier 156 ± 2 kJ/mol

C1CSC(=[CH2:1])[O:2][S:3]N1 → C1CSC(=[O:2])[CH2:1][S:3]N1 ([1,3] shift of a group): broken O2–S3; formed C1–S3; barrier 195 ± 9 kJ/mol

N1SOC(=[CH2:1])[S:4][CH2:3][CH2:2]1 → N(SOC([CH3:1])=[S:4])[CH:2]=[CH2:3] (rearrangement): broken C2–H5, C3–S4; formed C1–H5; barrier 232 ± 2 kJ/mol

C=C1OSN[CH2:1][CH2:2][S:3]1 → C=C(OSN[CH:1]=[CH2:2])[SH:3] (rearrangement): broken C1–H4, C2–S3; formed S3–H4; barrier 294 ± 9 kJ/mol

C=C1OS[NH:1][CH2:2][CH2:3]S1 → C=C(OS[N:1]=[CH2:2])S[CH3:3] (rearrangement): broken N1–H4, C2–C3; formed C3–H4; barrier 438 ± 2 kJ/mol

C#C[BH:1]C(C)(C)C[CH:2]=[CH2:3] → C#C[B:1]1C(C)(C)C[CH2:2][CH2:3]1 (rearrangement): broken B1–H4; formed B1–C3, C2–H4; barrier 80 ± 3 kJ/mol

C=CCC(C)(C)[BH:3][C:2]#[CH:1] → C=CCC(C)(C)[B:3]1[CH:1]=[CH:2]1 (rearrangement): broken B3–H4; formed C1–B3, C2–H4; barrier 292 ± 9 kJ/mol

CC1(C)[CH2:1]N=N[CH2:2]1 → CC1(C)[CH:1]=NN=[CH:2]1.[H:3][H:4] (loss of hydrogen): broken C1–H3, C2–H4; formed H3–H4; barrier 268 ± 2 kJ/mol

CC1(C)CN=[N:2][CH2:1]1 → CC1(C)C[N-][NH+:2]=[CH:1]1 ([1,2] hydrogen shift): broken C1–H3; formed N2–H3; barrier 281 ± 2 kJ/mol

CC1(C)CN=[N:1][CH2:2]1 → CC1(C)CN=[NH+:1][CH-:2]1 ([1,2] hydrogen shift): broken C2–H3; formed N1–H3; barrier 281 ± 2 kJ/mol

C[C:2]1([CH3:1])C[N:4]=N[CH2:3]1 → C[C:2](C[NH:4]N=[CH2:3])=[CH2:1] (rearrangement): broken C1–H5, C2–C3; formed N4–H5; barrier 389 ± 2 kJ/mol

C[Si:1]1([C:2](=N)[NH2:3])CCS1 → C[Si:1]1([NH2:3])CCS1.[NH+]#[C-:2] (fragmentation): broken Si1–C2, C2–N3; formed Si1–N3; barrier 177 ± 3 kJ/mol

C[Si:1]1(C(=N)N)[CH2:2][CH2:3][S:4]1 → C[Si:1](C(=N)N)=[S:4].[CH2:2]=[CH2:3] (retro-[2+2] cycloaddition): broken Si1–C2, C3–S4; barrier 248 ± 9 kJ/mol

C[Si]1([C:1](=[NH:2])[NH2:3])CCS1 → C[Si]1([C:1]#[N:2])CCS1.[NH3:3] (loss of ammonia): broken C1–N3, N2–H4; formed N3–H4; barrier 260 ± 2 kJ/mol

C[Si:1]1(C(=[NH:2])[NH2:3])SC[CH2:4]1 → C[Si:1]1(SC[CH3:4])C(=[NH:3])[NH:2]1 (rearrangement): broken Si1–C4, N3–H5; formed Si1–N2, C4–H5; barrier 289 ± 2 kJ/mol

CO[C:1](F)([C:2]#[N:3])[C:4](=O)[Br:5] → CO[C:1]1(F)[C:2]([Br:5])=[N:3]1.[O+]#[C-:4] (loss of carbon monoxide): broken C1–C4, C4–Br5; formed C1–N3, C2–Br5; barrier 252 ± 3 kJ/mol

O=C(Br)[C:3](F)(C#[N:4])[O:2][CH3:1] → O=C(Br)[C:3](F)=C=[NH:4].[CH2:1]=[O:2] (loss of formaldehyde): broken C1–H5, O2–C3; formed N4–H5; barrier 280 ± 3 kJ/mol

N#C[C:3](F)(C(Br)=[O:4])[O:2][CH3:1] → N#C/[C:3](F)=C(/Br)[OH:4].[CH2:1]=[O:2] (loss of formaldehyde): broken C1–H5, O2–C3; formed O4–H5; barrier 281 ± 3 kJ/mol

N#C[C:3](F)(C(Br)=[O:4])[O:2][CH3:1] → N#C/[C:3](F)=C(\Br)[OH:4].[CH2:1]=[O:2] (loss of formaldehyde): broken C1–H5, O2–C3; formed O4–H5; barrier 288 ± 3 kJ/mol

N#CC(F)(O[CH3:1])[C:2](=O)[Br:3] → N#CC1(F)O[CH2:1][C:2]1=O.[BrH:3] (loss of hydrogen bromide): broken C1–H4, C2–Br3; formed C1–C2, Br3–H4; barrier 294 ± 3 kJ/mol

N#C[C:3](C(=O)Br)([O:2][CH3:1])[F:4] → N#C[C:3](C(=O)Br)=[O:2].[CH3:1][F:4] (loss of fluoromethane): broken C1–O2, C3–F4; formed C1–F4; barrier 313 ± 3 kJ/mol